Partners for CC(=O)/C=C/CCl: lowest calculated barriers found (electronic energies, gas phase; relative to the pair in contact; products in contact; machine-learned potential, ±0.7 kcal/mol)

| partner | products | barrier (kcal/mol) | reaction energy (kcal/mol) |
|---|---|---|---|
| chloride | C=CC(Cl)C(C)=O.[Cl-] | 24.6 | 2.5 |
| cyanomethanide | C/C([O-])=C/C=C\Cl.CC#N | 10.2 | -23.0 |
| methanethiolate | C=CC(SC)C(C)=O.[Cl-] | 4.8 | -28.9 |
| acetaldehyde enolate | C=COC(C=C)C(C)=O.[Cl-] | 6.9 | -23.6 |
| nitronium | C=C(/C=C/CCl)O[N+](=O)O | 39.4 | 28.3 |